[1,5] hydrogen shift: 15 computed examples (electronic energies, gas phase; closed-shell steps only; machine-learned potential)

(barrier, reaction energy; eV)
C#C/C=C(/F)CF>>C=C=C/C(F)=C/F  2.29 ± 0.02  0.07 ± 0.02
C=CC(=C)/C(=C/C)N=O>>C=CC(=C)/C(C=C)=N/O  1.08 ± 0.03  -0.49 ± 0.03
C=C(N)/C(C#CC)=N/S>>C=C([NH-])C(=C=CC)N=[SH+]  2.98 ± 0.09  2.14 ± 0.09
CC1=C(Br)C2NN=C12>>CC1=C2N=N[C@@H]2[C@H]1Br  2.11 ± 0.03  0.26 ± 0.03
CC(=O)OC(C=O)/C=C/S(C)(=O)=O>>CC(=O)O/C(C=O)=C/C=S(C)(=O)O  3.01 ± 0.04  1.50 ± 0.04
C=C1C(=O)CC2=CC1NP2>>CC1=C([O-])CC2=CC1[NH+]=P2  1.77 ± 0.03  1.73 ± 0.03
C=C=C(CC)C(=O)CC>>C#C/C(CC)=C(\O)CC  2.08 ± 0.02  0.43 ± 0.02
NCC#CC(=O)ON>>NC=C=C=C(O)ON  2.78 ± 0.03  1.23 ± 0.02
O=CC/C=C\[N+](=O)[O-]>>O=C/C=C/C=[N+](/[O-])O  1.45 ± 0.02  0.14 ± 0.02
C=C/C=C(\NC)C(=N)F>>C/C=C\C(=N\C)C(=N)F  1.49 ± 0.03  0.22 ± 0.03
NC/C(=C/CO)N=O>>NCC(/C=C/O)=N/O  1.01 ± 0.02  -0.91 ± 0.02
CC/C(C=C1CNC1)=N\C>>CC/C(=C/C1=CNC1)NC  1.38 ± 0.03  0.02 ± 0.03
CC(C)/C(S)=N/C(N)=O>>CC(C)C(=S)/N=C(/N)O  0.14 ± 0.03  0.00 ± 0.03
CC(C)=C1C=COC(C)C1=O>>C=C(C)C1=CCOC(C)C1=O  3.36 ± 0.02  0.25 ± 0.02
BN(C)/C(C)=C\C>>[BH3-]/[N+](C)=C(/C)C=C  1.98 ± 0.02  1.17 ± 0.02